Loss of hydrogen: 11 computed examples (gas phase, electronic energies; products apart; closed-shell steps only; machine-learned potential, ±0.5 kcal/mol)

(barrier, reaction energy; kcal/mol)
- OC(Br)Br → O=C(Br)Br.[H][H]: 91, 19
- C/C=C(\NS)C(C)C → C=C/C(=N/S)C(C)C.[H][H]: 63, 30
- NC1=C(F)CN1 → NC1=C(F)C=N1.[H][H]: 80, 60
- CC/C(F)=C(/C)F → C=C(F)/C(F)=C\C.[H][H]: 89, 36
- OC1=C(F)CN1 → OC1=C(F)C=N1.[H][H]: 81, 61
- CC(C)(O[SiH3])OCO → CC1(C)O[SiH2]C(O)O1.[H][H]: 75, 14
- BOC([SiH3])C=S → [H][H].[SiH3]C1OBC1=S: 59, 29
- CCP[C@H](CS)[C@H](S)CN → CCP[C@H](CS)[C@H]([S-])C=[NH2+].[H][H]: 66, 47
- CC(O)C1=C(O)C1 → CC(O)C1=CC1=O.[H][H]: 74, 16
- C=C(Cl)NC(N)([SiH3])CSN → C=C(Cl)NC1(N)CSN[SiH2]1.[H][H]: 50, -1
- N=COC(N)CCl → N#COC(N)CCl.[H][H]: 111, 35